Calculated relative energies of isomers, kcal/mol (gas phase, electronic energies; best shapes found)

FCC1C=CC=NC1  0.0
FCN1C=CC=CC1  0.1 ± 0.6
FC[N+]1=CCC=C[CH-]1  26.1 ± 0.6
F/C=[N+]1\[CH-]C=CCC1  32.5 ± 0.6

C[Si](C)(C)N1C=CC=CC1  0.0
C[Si](C)(C)C1C=CC=NC1  13.6 ± 0.7
C=C/C=C\C=N\[Si](C)(C)C  15.4 ± 0.7
C[Si](C)(C)[N+]1=CCC=C[CH-]1  22.9 ± 0.7

CCC(C)OC(C)=O  0.0
CCC(C)C1(C)OO1  79.9 ± 0.3
C=C(OO)C(C)CC  85.3 ± 0.3
CC/C(C)=C(/C)OO  85.4 ± 0.3
CCC(C)/C(C)=[O+]/[O-]  101.8 ± 0.3

C#C/C(=N/N)C(=O)S  0.0
C#C/C(=N/N)C(O)=S  3.9 ± 0.6
C=C=C(N=N)C(=O)S  10.5 ± 0.6
C#C/C(N=N)=C(\O)S  19.6 ± 0.6